Loss of methane, calculated reaction energy and barrier (electronic energies, gas phase; relative to separate molecules; products apart, ions in contact; closed-shell steps only)

(reaction energy, barrier; kcal/mol)
CCP(C)NC(C)=O>>C.CCP(C)N=C=O  9.2 ± 0.6  84.4 ± 0.6
C[C@]1(N)CC[C@H](P)S1>>C.N=C1CCC(P)S1  12.1 ± 0.6  105.7 ± 0.6
CSc1csnc1C.[SiH3][C@H]1C[C@@H]1S>>C.CSc1c#[n+]sc1.[SiH3][C@H]1C[C@@H]1[S-]  78.5 ± 2.2  107.5 ± 2.2
CP(C)CC(C)(C)F>>C.C/P=C/C(C)(C)F  26.3 ± 0.6  97.6 ± 0.6
C=C(C)[C@H](F)[C@@](C)(O)CC>>C.C=C(C)C(F)C(=O)CC  8.2 ± 0.7  86.7 ± 0.7
CCC(=C=N)PC>>C.CCC(=P)C#N  -1.3 ± 0.5  66.7 ± 0.5